Lowest calculated barriers found (electronic energies, gas phase; relative to separate molecules; products apart, ions in contact; closed-shell steps only)

{"reactant": "C=C([SiH3])C(N)CC", "reactions_kcal_mol": [{"product": "CC[C@@H]1N[C@@]1(C)[SiH3]", "reaction_energy": 9, "barrier": 74, "error": 1}, {"product": "C=C([SiH3])/C=C/C.N", "reaction_energy": 10, "barrier": 75, "error": 1, "type": "loss of ammonia"}, {"product": "N[C@@H]1CCC[C@@H]1[SiH3]", "reaction_energy": -14, "barrier": 97, "error": 1}, {"product": "C=C([SiH3])C=N.CC", "reaction_energy": 14, "barrier": 104, "error": 1, "type": "loss of ethane"}]}


{"reactant": "CCNC(F)=S.COC(Cl)N=O", "reactions_kcal_mol": [{"product": "CC/N=C(/F)SN(O)C(Cl)OC", "reaction_energy": -4, "barrier": 36, "error": 1, "type": "addition"}, {"product": "CC/N=C(/F)[S-].COC(Cl)[NH+]=O", "reaction_energy": 32, "barrier": 37, "error": 2, "type": "hydrogen transfer between molecules"}, {"product": "CC/N=C(/F)S[NH+]([O-])C(Cl)OC", "reaction_energy": 18, "barrier": 42, "error": 1, "type": "addition"}]}


{"reactant": "CCCC(=S)C(C)(N)F", "reactions_kcal_mol": [{"product": "CCCC(=S)C(C)=N.F", "reaction_energy": 12, "barrier": 42, "error": 1, "type": "loss of hydrogen fluoride"}, {"product": "C=C.C=C(S)C(C)(N)F", "reaction_energy": 27, "barrier": 50, "error": 1, "type": "loss of ethylene"}, {"product": "CC/C=C(\\S)C(C)(N)F", "reaction_energy": -1, "barrier": 61, "error": 1, "type": "[1,3] hydrogen shift"}, {"product": "CC(=N)F.CCC[C]S", "reaction_energy": 64, "barrier": 67, "error": 1}, {"product": "CC(=N)F.CCCC=S", "reaction_energy": 18, "barrier": 74, "error": 2}, {"product": "C=C(F)C(=S)CCC.N", "reaction_energy": 22, "barrier": 77, "error": 1, "type": "loss of ammonia"}, {"product": "CC1(F)NC1=S.CCC", "reaction_energy": 41, "barrier": 105, "error": 1}]}


{"reactant": "COOC1CCC1", "reactions_kcal_mol": [{"product": "C=O.OC1CCC1", "reaction_energy": -44, "barrier": 39, "error": 2, "type": "loss of formaldehyde"}, {"product": "C1=CCC1.COO", "reaction_energy": 26, "barrier": 69, "error": 1}]}